[1,2] shift of a group: 6 computed examples (electronic energies, gas phase; closed-shell steps only)

(reaction energy, barrier; kcal/mol)
C#CC#N → [C-]#[N+]C#C: 27.7 ± 0.3, 65.9 ± 0.3
C=CN(C)N=S → C=C/[N+]([S-])=N/C: 3.0 ± 0.4, 55.9 ± 0.4
NCCCN(S)OCN → NCCC/N=[SH]\OCN: 0.0 ± 0.6, 43.8 ± 0.6
C=CN(C)N=S → C=CN(C)S#N: 3.6 ± 0.4, 45.7 ± 2.0
N[C@@]1(F)P/C(=N/O)[C@]1(O)CF → NC1=[PH](F)/C(=N/O)C1(O)CF: 10.0 ± 0.8, 46.9 ± 0.8
C=CN(C)N=S → C=C/N=[N+](/C)[S-]: 0.4 ± 0.4, 74.9 ± 0.5